Lowest calculated barriers found (electronic energies, gas phase; reactants and products apart)

reaction, reaction energy, barrier (kcal/mol)
CSC1(OC=O)NCNO1 >> CSC(=O)ONCNC=O  -21.0 ± 0.7  33.4 ± 0.7
CSC1(OC=O)NCNO1 >> CS[C@]12NCN(O1)[C@H](O)O2  3.0 ± 0.7  59.0 ± 0.8
CSC1(OC=O)NCNO1 >> C=NOC(N)(OC=O)SC  2.3 ± 0.7  63.1 ± 0.7
CSS/C=C/O.O=C(Br)OSS >> Br.CSS/C=C/OC(=O)OSS  -7.0 ± 0.8  34.1 ± 0.9
CSS/C=C/O.O=C(Br)OSS >> CSS[C@H](C(=O)OSS)[C@H](O)Br  -24.6 ± 0.8  34.8 ± 0.8
CSS/C=C/O.O=C(Br)OSS >> CSS/C=C/OC(=O)Br.OSS  1.3 ± 0.8  47.4 ± 0.8
CSS/C=C/O.O=C(Br)OSS >> CSS[C@H](C=O)O[C@@H](Br)OSS  4.5 ± 0.8  60.6 ± 0.9
CNC(C)(N)N >> CC(=N)N.CN  7.9 ± 0.4  53.1 ± 0.4
CNC(C)(N)N >> CNC(C)=N.N  3.1 ± 0.4  53.2 ± 0.4
CNC(C)(N)N >> C/N=C(\C)N.N  5.4 ± 0.4  58.0 ± 0.4
CNC(C)(N)N >> C=C(N)N.CN  17.5 ± 0.4  70.8 ± 0.4
CNC(C)(N)N >> C=C(N)NC.N  13.0 ± 0.4  72.2 ± 0.4
CNC(C)(N)N >> C.CNC(=N)N  1.4 ± 0.4  74.5 ± 0.4